Calculated reaction energies (gas phase, electronic energies; reactants and products apart; closed-shell steps only)

Reactant: CC#CC1=NC(C)(S)CC1
Product: CC#CC1=CCC(C)=N1.S
Reaction energy: +17.2 ± 0.7 kcal/mol

Reactant: CC#CC1=NC(C)(S)CC1
Product: CC#C/C(CC)=N/C(C)=S
Reaction energy: +11.3 ± 0.7 kcal/mol

Reactant: CC#CC1=NC(C)(S)CC1
Product: C.CC#CC1=CCC(S)=N1
Reaction energy: +17.3 ± 0.7 kcal/mol

Reactant: CC#CC1=NC(C)(S)CC1
Product: CC1=CC2=NC(C)(CC2)S1
Reaction energy: +15.9 ± 0.7 kcal/mol

Reactant: CC#CC1=NC(C)(S)CC1
Product: C=C=C=C=NC(C)(S)CC
Reaction energy: +37.9 ± 0.7 kcal/mol

* * *

Reactant: SC1C=N1
Product: [C-]#[N+]CS
Reaction energy: -18.2 ± 0.3 kcal/mol

Reactant: SC1C=N1
Product: N=CC=S
Reaction energy: -25.7 ± 0.3 kcal/mol

Reactant: SC1C=N1
Product: N#CC=S.[H][H]
Reaction energy: -2.8 ± 0.3 kcal/mol

Reactant: SC1C=N1
Product: N=C[C]S
Reaction energy: +20.1 ± 0.3 kcal/mol

Reactant: SC1C=N1
Product: SN1C=C1
Reaction energy: +41.8 ± 0.3 kcal/mol

* * *

Reactant: C=C=C=C(C)/C(C)=N\C
Product: C=C=C1[C@H](C)[C@@]1(C)N=C
Reaction energy: +11.0 ± 0.6 kcal/mol

Reactant: C=C=C=C(C)/C(C)=N\C
Product: C.C=C=C=C=C(C)N=C
Reaction energy: +30.5 ± 0.6 kcal/mol

* * *

Reactant: CCN(C)C(C)(O)Cl
Product: CCN(C)C(C)=O.Cl
Reaction energy: -4.1 ± 0.6 kcal/mol

Reactant: CCN(C)C(C)(O)Cl
Product: CC(=O)Cl.CCNC
Reaction energy: +9.6 ± 0.6 kcal/mol

Reactant: CCN(C)C(C)(O)Cl
Product: C=C(Cl)N(C)CC.O
Reaction energy: +20.9 ± 0.6 kcal/mol

Reactant: CCN(C)C(C)(O)Cl
Product: C=C.CNC(C)(O)Cl
Reaction energy: +20.9 ± 0.6 kcal/mol

Reactant: CCN(C)C(C)(O)Cl
Product: C.CCN(C)C(=O)Cl
Reaction energy: -3.8 ± 0.6 kcal/mol

* * *

Reactant: CO[C@]1(C)OC[C@H](C)CN1C
Product: C=C(C)CN(C)C(C)(O)OC
Reaction energy: +13.9 ± 0.8 kcal/mol

Reactant: CO[C@]1(C)OC[C@H](C)CN1C
Product: CO[C@@H](C)N(C)C[C@@H](C)C=O
Reaction energy: +12.4 ± 0.8 kcal/mol

Reactant: CO[C@]1(C)OC[C@H](C)CN1C
Product: C=O.C[C@H]1CO[C@H](C)N(C)C1
Reaction energy: +19.6 ± 0.8 kcal/mol

Reactant: CO[C@]1(C)OC[C@H](C)CN1C
Product: [CH2-][NH+](C)C(C)(OC)O/C=C\C
Reaction energy: +82.5 ± 0.8 kcal/mol

* * *

Reactant: C=C1NC1(O)F.N#CC1(F)C=N1
Product: N#C[C@]1(F)N[C@H]1CC1=N[C@]1(O)F
Reaction energy: -41.8 ± 0.8 kcal/mol

Reactant: C=C1NC1(O)F.N#CC1(F)C=N1
Product: N=C(CC1=N[C@]1(O)F)[C@@]1(F)C=N1
Reaction energy: -27.4 ± 0.9 kcal/mol

Reactant: C=C1NC1(O)F.N#CC1(F)C=N1
Product: O[C@]1(F)N=C1C/N=C/[C@@]1(F)C=N1
Reaction energy: -15.5 ± 0.9 kcal/mol

Reactant: C=C1NC1(O)F.N#CC1(F)C=N1
Product: C=C1N[C@]1(F)OC(=N)[C@]1(F)C=N1
Reaction energy: -10.9 ± 0.8 kcal/mol

* * *

Reactant: O=COC1=CCO1
Product: C=CC(=O)OC=O
Reaction energy: -33.9 ± 0.3 kcal/mol

Reactant: O=COC1=CCO1
Product: O=C=CCOC=O
Reaction energy: -24.9 ± 0.3 kcal/mol

Reactant: O=COC1=CCO1
Product: OC1=CCO1.[C-]#[O+]
Reaction energy: +4.4 ± 0.3 kcal/mol

Reactant: O=COC1=CCO1
Product: C1=C2OC12.O=CO
Reaction energy: +68.8 ± 0.3 kcal/mol

* * *

Reactant: CO[C@H]1CSN(C)[C@@]1(C)S
Product: COC1CS[NH+](C)C1(C)[S-]
Reaction energy: +14.2 ± 0.7 kcal/mol

Reactant: CO[C@H]1CSN(C)[C@@]1(C)S
Product: CN[C@@](C)(S)[C@H](C=S)OC
Reaction energy: +3.4 ± 0.7 kcal/mol

Reactant: CO[C@H]1CSN(C)[C@@]1(C)S
Product: CN1SC=CC1(C)S.CO
Reaction energy: +12.9 ± 0.7 kcal/mol

Reactant: CO[C@H]1CSN(C)[C@@]1(C)S
Product: CO[C@H]1CSN(C)[C@H]1CS
Reaction energy: +2.2 ± 0.7 kcal/mol